Calculated relative energies of isomers, kJ/mol (electronic energies, gas phase; best shapes found; machine-learned potential, ±3 kJ/mol)

N[C@]1(CO)OC[C@H](F)O1  0
N[C@]1(CO)OC[C@@H](F)O1  1
N=C(CO)OCC(O)F  22
N/C(=C/O)OCC(O)F  85

C/C(F)=C(/Br)C#CC=S  0
C#CC(=S)/C(Br)=C(\C)F  20
C/C(F)=C(/Br)[C-]1C2=C[S+]21  279